Cl[SiH2]Cl with 16 partners: lowest calculated barriers found (gas phase, no zero-point energy; reactants and products apart; ±0.5 kcal/mol)

hydrogen sulfide: Cl.S[SiH2]Cl, barrier 39 kcal/mol, ΔE +9 kcal/mol
hydrogen bromide: Cl.Cl[SiH2]Br, barrier 35 kcal/mol, ΔE +1 kcal/mol
methyl vinyl ether: COCC[SiH](Cl)Cl, barrier 46 kcal/mol, ΔE -32 kcal/mol
formic acid: OC(Cl)O[SiH2]Cl, barrier 27 kcal/mol, ΔE +3 kcal/mol
phosphaethene: PC[SiH](Cl)Cl, barrier 30 kcal/mol, ΔE -38 kcal/mol
hydrogen chloride: Cl[SiH](Cl)Cl.[H][H], barrier 38 kcal/mol, ΔE -19 kcal/mol
acetic acid: CC(O)(Cl)O[SiH2]Cl, barrier 25 kcal/mol, ΔE +6 kcal/mol
formonitrile oxide: C=NO[SiH](Cl)Cl, barrier 21 kcal/mol, ΔE -62 kcal/mol
furan: Cl[SiH](Cl)C1C=CCO1, barrier 33 kcal/mol, ΔE -9 kcal/mol
nitrone: CN(C)O[SiH](Cl)Cl, barrier 5 kcal/mol, ΔE -56 kcal/mol
methanethiol: CS[SiH](Cl)Cl.[H][H], barrier 45 kcal/mol, ΔE -12 kcal/mol
water: Cl.O[SiH2]Cl, barrier 22 kcal/mol, ΔE 0 kcal/mol
ethanol: CCO[SiH](Cl)Cl.[H][H], barrier 29 kcal/mol, ΔE -25 kcal/mol
boron trifluoride: FB(F)Cl.F[SiH2]Cl, barrier 27 kcal/mol, ΔE +5 kcal/mol
imidazole: Cl[SiH](Cl)C1C=NCN1, barrier 35 kcal/mol, ΔE -2 kcal/mol
isoprene: C/C=C(/C)C[SiH](Cl)Cl, barrier 27 kcal/mol, ΔE -34 kcal/mol